Calculated reactions (gas phase, no zero-point energy; machine-learned potential, ±0.4 kcal/mol)

BCC1(F)CO1
  BF.C=C1CO1   barrier 14.2 kcal/mol
  B/C=C(/F)CO   barrier 50.5 kcal/mol
  B/C=C1\CO1.F   barrier 52.8 kcal/mol